Calculated barriers (gas phase, electronic energies; relative to separate molecules; closed-shell steps only)

{"reactant": "C#COC(=O)NC", "reactions_kcal_mol": [{"product": "C=C=O.CN=C=O", "barrier": 30, "error": 1, "type": "loss of ketene"}, {"product": "C#CO.CN=C=O", "barrier": 45, "error": 1}]}
{"reactant": "CC1=CN=CC1(C)NS", "reactions_kcal_mol": [{"product": "CC1=C[N-]CC1(C)[NH+]=S", "barrier": 32, "error": 1, "type": "[1,4] hydrogen shift"}, {"product": "C[C@@H]1C=[N+]=C[C@@]1(C)N[S-]", "barrier": 33, "error": 2, "type": "[1,4] hydrogen shift"}, {"product": "CC1=C(NS)C(C)N=C1", "barrier": 38, "error": 1, "type": "[1,5] shift of a group"}, {"product": "C[C@@H]1C=N[C@H]2SN[C@@]12C", "barrier": 39, "error": 1}, {"product": "CC1=C(C)C(NS)N=C1", "barrier": 39, "error": 1, "type": "[1,5] shift of a group"}, {"product": "C[C@@]12C=NC[C@]1(C)NS2", "barrier": 42, "error": 2}]}
{"reactant": "N[SiH](O)CCl.O=CCB(O)S", "reactions_kcal_mol": [{"product": "N[Si](O)(CCl)OCCB(O)S", "barrier": 32, "error": 1, "type": "addition"}, {"product": "N[Si@@H](CCl)O[C@@H](O)CB(O)S", "barrier": 39, "error": 1, "type": "addition"}]}
{"reactant": "C/N=C(/OC=O)C(C)N", "reactions_kcal_mol": [{"product": "CC(N)C(=O)N(C)C=O", "barrier": 22, "error": 1, "type": "[1,3] shift of a group"}]}
{"reactant": "O[C@@H]1C=C[C@@]1(S)CCl", "reactions_kcal_mol": [{"product": "O/C=C/C=C(\\S)CCl", "barrier": 29, "error": 1, "type": "ring opening"}, {"product": "O[C@@H]1C[C@@H]2S[C@]12CCl", "barrier": 59, "error": 1}, {"product": "O[C@@H]1C=CC[C@@]1(S)Cl", "barrier": 59, "error": 1}, {"product": "C=CC(O)C(=S)CCl", "barrier": 67, "error": 1}, {"product": "OC1C=C[SH+][C-]1CCl", "barrier": 71, "error": 2, "type": "[1,2] shift of a group"}, {"product": "O=C/C=C\\C(S)CCl", "barrier": 76, "error": 1}, {"product": "C=CC(S)(C=O)CCl", "barrier": 79, "error": 1}]}
{"reactant": "CC/C(O)=C/C(C)(C)CC", "reactions_kcal_mol": [{"product": "CC.CCC(=O)C=C(C)C", "barrier": 60, "error": 1, "type": "loss of ethane"}, {"product": "CCC(=O)CC(C)(C)CC", "barrier": 62, "error": 1, "type": "[1,3] hydrogen shift"}, {"product": "CC=C=CC(C)(C)CC.O", "barrier": 86, "error": 1, "type": "loss of water"}, {"product": "CC.CCC(C)(C)C=C=O", "barrier": 89, "error": 1, "type": "loss of ethane"}, {"product": "CC[C@@H](O)[C@H]1[C@@H](C)C1(C)C", "barrier": 89, "error": 2}, {"product": "CCC1(O)CCC(C)(C)C1", "barrier": 103, "error": 1}, {"product": "CCC#CC(C)(C)CC.O", "barrier": 105, "error": 1, "type": "loss of water"}]}
{"reactant": "C[C@@H]1C(=C=S)C=C[C@@H]1Cl", "reactions_kcal_mol": [{"product": "C[C@H]1C=C[C@@H](Cl)C1=C=S", "barrier": 39, "error": 1, "type": "[1,3] shift of a group"}, {"product": "C=CC(Cl)/C=C\\C#CS", "barrier": 54, "error": 1}, {"product": "CC1C(=S)/C1=C/C=C/Cl", "barrier": 64, "error": 2, "type": "[1,5] shift of a group"}, {"product": "C/C=C(\\Cl)CC=C=C=S", "barrier": 89, "error": 1}]}
{"reactant": "C=C1CP(NC)CCO1", "reactions_kcal_mol": [{"product": "C=C(C)OCC/P=N\\C", "barrier": 40, "error": 1}, {"product": "C=CP(CC(C)=O)NC", "barrier": 52, "error": 1}, {"product": "CNP1CCCC(=O)C1", "barrier": 75, "error": 2, "type": "[1,3] shift of a group"}, {"product": "C=C=CP(CCO)NC", "barrier": 79, "error": 1}, {"product": "C=CP(CC(=C)O)NC", "barrier": 80, "error": 1}]}
{"reactant": "NC(=O)N(Cl)Cl", "reactions_kcal_mol": [{"product": "ClNCl.N=C=O", "barrier": 46, "error": 1, "type": "loss of isocyanic acid"}, {"product": "N=C(O)N(Cl)Cl", "barrier": 50, "error": 1, "type": "[1,3] hydrogen shift"}, {"product": "N/C(=N\\Cl)OCl", "barrier": 53, "error": 2, "type": "[1,3] shift of a group"}]}
{"reactant": "CCC=C=C=O.S=C1NCS1", "reactions_kcal_mol": [{"product": "CCCC(=C=O)SC1=NCS1", "barrier": 30, "error": 1, "type": "addition"}, {"product": "CCC#CC(=O)C1(S)NCS1", "barrier": 37, "error": 1, "type": "addition"}]}
{"reactant": "CC(F)(CO)C(N)=C=CBr", "reactions_kcal_mol": [{"product": "C/C(F)=C(N)\\C=C\\Br.C=O", "barrier": 30, "error": 1, "type": "loss of formaldehyde"}, {"product": "C/C(F)=C(N)/C=C\\Br.C=O", "barrier": 35, "error": 1, "type": "loss of formaldehyde"}, {"product": "CC(F)(CO)C(=N)/C=C\\Br", "barrier": 49, "error": 1, "type": "[1,3] hydrogen shift"}, {"product": "CC1(F)COC(CBr)=C1N", "barrier": 58, "error": 1}, {"product": "C/C(F)=C/O.NC#CCBr", "barrier": 63, "error": 1}, {"product": "C=C(CO)C(N)=C=CBr.F", "barrier": 64, "error": 1, "type": "loss of hydrogen fluoride"}, {"product": "CC(O)(F)CC(N)=C=CBr", "barrier": 103, "error": 1}]}
{"reactant": "C[C@@H]1N=C[C@@H]2C[C@@H]21", "reactions_kcal_mol": [{"product": "CC1=NC=CCC1", "barrier": 55, "error": 1}, {"product": "CC1=CCC=CN1", "barrier": 62, "error": 1}]}